Isomers by computed energy, eV (gas phase, electronic energies; best shapes found)

| isomer | energy |
|---|---|
| CCC1CCSCC(=O)O1 | 0.00 |
| C/C=C(/CC)OC(=O)CS | 0.53 ± 0.03 |
| C=CC(CC)OC(=O)CS | 0.62 ± 0.03 |
| C=C[C@@H]1CC[C@](O)(CS)O1 | 0.71 ± 0.03 |
| CC/C=C\COC(=O)CS | 0.71 ± 0.03 |

| isomer | energy |
|---|---|
| C=CC(F)OC(=O)CCCO | 0.00 |
| O=C(CCCO)OC/C=C/F | 0.19 ± 0.03 |
| C=CC(F)O/C(O)=C\CCO | 1.09 ± 0.03 |

| isomer | energy |
|---|---|
| C=C/C=C/OC | 0.00 |
| C/C=C/C1CO1 | 0.25 ± 0.01 |
| C/C=C\C1CO1 | 0.32 ± 0.01 |
| COC1C=CC1 | 0.64 ± 0.01 |
| C/C=C\[C]OC | 1.76 ± 0.01 |

| isomer | energy |
|---|---|
| C=C(COC)C1C=CCC1 | 0.00 |
| COCC1=C[C@@H]2C[C@@H]2CC1 | 0.02 ± 0.02 |
| C=CC/C=C\C(=C)COC | 0.74 ± 0.02 |
| C=C/C=C/[C@@H]1C[C@H]1COC | 0.85 ± 0.02 |
| C=C1CC1/C=C(\C)COC | 1.44 ± 0.02 |

| isomer | energy |
|---|---|
| CC(C)=CNC=O | 0.00 |
| C=C(C)/C=C/NO | 2.41 ± 0.02 |
| CC(C)=CC1NO1 | 2.73 ± 0.02 |

| isomer | energy |
|---|---|
| C=NCC(C)(C)Br | 0.00 |
| C=NCC(C)CBr | 0.10 ± 0.02 |
| C=NCC(Br)CC | 0.13 ± 0.02 |